Hydrogen transfer between molecules: 4 computed examples (electronic energies, gas phase; relative to the pair in contact; products in contact; machine-learned potential, ±0.6 kcal/mol)

barrier, reaction energy in kcal/mol
- C=[N+]([O-])[O-].N#CCN=C=N → C=[N+]([O-])O.N#CCN=C=[N-]: 1, 0
- C/C=C/C=O.C=[N+]([O-])[O-] → C=C/C=C/[O-].C=[N+]([O-])O: 18, 16
- C/C=C/C=O.C=[N+]([O-])[O-] → C=C/C=C/[O-].C[N+](=O)[O-]: 21, -1
- C/C=C/C=O.C=[N+]([O-])[O-] → CC=C=C[O-].C[N+](=O)[O-]: 33, 23